Lowest calculated barriers found (gas phase, electronic energies; products apart)

CC(=O)C/C(O)=C/P
- C=C(C)O.O=C=CP: activation energy 38 ± 1 kcal/mol, reaction energy 27 ± 1 kcal/mol
- C=C(O)CP.C=C=O: activation energy 64 ± 1 kcal/mol, reaction energy 31 ± 1 kcal/mol  (loss of ketene)
- CC(=O)C=C=CP.O: activation energy 76 ± 1 kcal/mol, reaction energy 30 ± 1 kcal/mol  (loss of water)
- C.O=C1C/C(=C/P)O1: activation energy 83 ± 1 kcal/mol, reaction energy 17 ± 1 kcal/mol  (loss of methane)


C/C=C/[C@@H](C)[C@](O)(CF)OC
- C/C=C/C(C)C(=O)CF.CO: activation energy 43 ± 1 kcal/mol, reaction energy 12 ± 1 kcal/mol  (loss of methanol)
- C/C=C/C(C)=C(\CF)OC.O: activation energy 69 ± 1 kcal/mol, reaction energy 15 ± 1 kcal/mol  (loss of water)
- C/C=C/CC.CO/C(O)=C/F: activation energy 70 ± 1 kcal/mol, reaction energy 29 ± 1 kcal/mol
- C/C=C/C(C)/C(=C\F)OC.O: activation energy 72 ± 1 kcal/mol, reaction energy 20 ± 1 kcal/mol  (loss of water)
- C/C=C/CC.COC(=O)CF: activation energy 80 ± 1 kcal/mol, reaction energy 1 ± 1 kcal/mol
- CC[C@@H]1[C@@H](C)[C@@](O)(OC)[C@@H]1F: activation energy 100 ± 1 kcal/mol, reaction energy -2 ± 1 kcal/mol


C=C=C(C#CCO)SN(C)N
- C=CC(=S)C#CCO.CN=N: activation energy 28 ± 1 kcal/mol, reaction energy -10 ± 1 kcal/mol
- C=C=C1SN(N)C/C1=C/CO: activation energy 58 ± 2 kcal/mol, reaction energy -32 ± 1 kcal/mol